Loss of acetone: 6 computed examples (gas phase, no zero-point energy; products apart; closed-shell steps only; from a machine-learned potential)

barrier, reaction energy in kcal/mol
C=CC(C)(C)C(=S)C(C)(C)O → C=CC(C)(C)C=S.CC(C)=O: 86.7 ± 0.8, 10.2 ± 0.8
CCC(Cl)(C#N)C(C)(C)O → CC(C)=O.CCC(Cl)=C=N: 51.4 ± 0.7, 39.0 ± 0.7
C/C=C(\CCl)C(C)(C)O → C/C=C\CCl.CC(C)=O: 83.1 ± 0.6, 11.4 ± 0.6
CC(=O)CC(O)C(=O)CO → CC(C)=O.O=CC(=O)CO: 99.7 ± 0.4, 21.9 ± 0.4
C=C(C)OC(C)CO → C/C=C\O.CC(C)=O: 49.3 ± 0.3, 1.4 ± 0.3
C=C(C)OC(C)CO → C=CCO.CC(C)=O: 45.0 ± 0.4, 7.1 ± 0.3